Lowest calculated barriers found (gas phase, electronic energies; products apart)

# CC1C=C=NCOC1
* C[C@H]1COC[C@@H]1C#N, barrier 39.4 ± 2.1 kcal/mol; ΔE -43.8 ± 0.6 kcal/mol  ([1,3] shift of a group)
* C=N/C=C/C(C)C=O, barrier 60.6 ± 0.6 kcal/mol; ΔE -21.1 ± 0.6 kcal/mol
* [C-]#[N+]COCC(=C)C, barrier 61.2 ± 0.6 kcal/mol; ΔE -5.8 ± 0.6 kcal/mol
* C=NC1=CC(C)CO1, barrier 69.1 ± 2.1 kcal/mol; ΔE -26.1 ± 0.6 kcal/mol  ([1,3] shift of a group)
* C1=CCCCOCN=1, barrier 103.1 ± 0.6 kcal/mol; ΔE -7.6 ± 0.6 kcal/mol

# C=C(OC)C(C)(Cl)C=N
* C#N.CO/C(C)=C(\C)Cl, barrier 42.7 ± 0.6 kcal/mol; ΔE +10.1 ± 0.6 kcal/mol  (loss of hydrogen cyanide)
* C=C(C=N)C(=C)OC.Cl, barrier 50.3 ± 0.7 kcal/mol; ΔE +16.1 ± 0.6 kcal/mol  (loss of hydrogen chloride)
* C=C(OC)C(C)=C=N.Cl, barrier 59.7 ± 0.6 kcal/mol; ΔE +19.6 ± 0.6 kcal/mol  (loss of hydrogen chloride)
* C#COC.C/C(Cl)=C\N, barrier 75.9 ± 0.6 kcal/mol; ΔE +50.8 ± 0.6 kcal/mol
* CCC(=O)C(C)(Cl)C=N, barrier 78.8 ± 0.6 kcal/mol; ΔE -21.4 ± 0.6 kcal/mol  ([1,3] shift of a group)
* C#CC(C)(Cl)C=N.CO, barrier 80.9 ± 0.6 kcal/mol; ΔE +36.5 ± 0.6 kcal/mol  (loss of methanol)
* CO[C@]1(C)N=C[C@@]1(C)Cl, barrier 87.7 ± 0.7 kcal/mol; ΔE +4.8 ± 0.6 kcal/mol
* C#N.C=C(OC)C(C)Cl, barrier 96.0 ± 0.7 kcal/mol; ΔE +7.8 ± 0.6 kcal/mol  (loss of hydrogen cyanide)
* CO[C@H]1CN=C[C@@]1(C)Cl, barrier 97.8 ± 0.7 kcal/mol; ΔE -9.2 ± 0.6 kcal/mol